[R]CC(=O)O with methylborane: calculated barriers for 5 substituents R (electronic energies, gas phase; reactants and products apart; lowest routes found; from a machine-learned potential, ±0.6 kcal/mol)

R = acetyl: BC.CC(=O)CC(=O)O → CBO.CC(=O)CC=O

R,barrier / kcal/mol,reaction energy / kcal/mol
chloro,11.4,-30.8
cyano,12.3,-30.1
trifluoromethyl,12.5,-29.8
acetyl,12.7,-28.6
methylsulfinyl,15.2,-26.6